Calculated reactions (gas phase, no zero-point energy; relative to separate molecules; closed-shell steps only)

# CN[SiH2]C#N.CSN1CC1
→ CCN(SC)[SiH](C#N)NC: barrier 41.6 ± 2.1 kcal/mol
→ CN[SiH2]N(CCC#N)SC: barrier 51.6 ± 2.2 kcal/mol

* * *

# C=C(N)/C(Cl)=C/SS
→ NC1=C(Cl)C(SS)C1: barrier 35.7 ± 0.6 kcal/mol
→ CC(=N)/C(Cl)=C/SS: barrier 61.6 ± 0.6 kcal/mol
→ C=C(N)C(Cl)[C]SS: barrier 62.9 ± 0.6 kcal/mol
→ C=C(N)C(Cl)=C=S.S: barrier 78.4 ± 2.1 kcal/mol

* * *

# CCC(C)(N)C(=O)C(=O)C#N
→ CCC1(C)NC(=N)C(=O)C1=O: barrier 61.6 ± 0.8 kcal/mol
→ CCC1(C)NN=C=C(O)C1=O: barrier 101.6 ± 0.8 kcal/mol

* * *

# C=CC1CONS1
→ C=C[CH-][S+]=N.C=O: barrier 27.8 ± 0.5 kcal/mol
→ C/C=C\CON=S: barrier 29.8 ± 0.5 kcal/mol
→ C=CC(C[O-])[S+]=N: barrier 35.7 ± 2.1 kcal/mol
→ C1=CCOC1.N=S: barrier 69.4 ± 2.1 kcal/mol
→ C=CC(=C)SNO: barrier 73.2 ± 0.6 kcal/mol

* * *

# CC(=C=C(Cl)C1(F)CC1)N=O
→ CC1=NO/C1=C(\Cl)C1(F)CC1: barrier 28.3 ± 0.8 kcal/mol
→ C/C(N=O)=C1/CCC(F)=C1Cl: barrier 43.3 ± 0.8 kcal/mol
→ C=C/C(F)=C(Cl)\C=C(/C)N=O: barrier 51.7 ± 2.1 kcal/mol
→ O/N=C1\C\C1=C(/Cl)C1(F)CC1: barrier 58.9 ± 2.1 kcal/mol
→ O/N=C1\C\C1=C(\Cl)C1(F)CC1: barrier 59.7 ± 2.1 kcal/mol
→ C=C(C#CC1(F)CC1)N=O.Cl: barrier 59.8 ± 2.1 kcal/mol
→ CC(=C=C(Cl)C1=CC1)N=O.F: barrier 78.3 ± 0.8 kcal/mol
→ CC(C#CCl)N=O.FC1=CC1: barrier 88.3 ± 0.8 kcal/mol

* * *

# C/C=C(\N)N(C)CCl
→ CC/C(N)=[N+](/C)[CH-]Cl: barrier 51.7 ± 0.6 kcal/mol
→ C/C=C(\[NH-])[NH+](C)CCl: barrier 53.9 ± 0.6 kcal/mol
→ C=CC(=N)N(C)CCl.[H][H]: barrier 66.4 ± 0.6 kcal/mol

* * *

# NOCCC(O)ON
→ NO.NOCCC=O: barrier 49.7 ± 0.6 kcal/mol

* * *

# CC/C=C(/NN)SC=O
→ CCC(C=O)C(=S)NN: barrier 29.9 ± 0.6 kcal/mol
→ CC/C=C(\S)NNC=O: barrier 30.5 ± 0.6 kcal/mol
→ CC/C=C1/NNC(O)S1: barrier 38.3 ± 0.6 kcal/mol
→ CC/C=C1\SC(O)N1N: barrier 47.8 ± 0.7 kcal/mol
→ C/C=C\[C@@]1(NN)S[C@H]1O: barrier 49.3 ± 0.7 kcal/mol
→ C/C=C\C(=S)NN.C=O: barrier 49.4 ± 0.6 kcal/mol
→ CC/C=C(\S)NN.[C-]#[O+]: barrier 53.2 ± 0.6 kcal/mol
→ CCC/C(=N/N)SC=O: barrier 55.5 ± 0.6 kcal/mol

* * *

# C=C(N)C1=NC1.O=C1CC(S)C1
→ N=C(C[C@]1(O)C[C@H](S)C1)C1=NC1: barrier 31.3 ± 0.8 kcal/mol
→ C[C@@](N)(OC1=C[C@H](S)C1)C1=NC1: barrier 31.7 ± 0.8 kcal/mol
→ CC(N)(SC1CC(=O)C1)C1=NC1: barrier 31.8 ± 2.2 kcal/mol
→ C=C(N)[C@@]1([C@]2(O)C[C@H](S)C2)C=N1: barrier 48.4 ± 0.8 kcal/mol
→ N[C@@H](COC1=C[C@H](S)C1)C1=NC1: barrier 51.7 ± 0.9 kcal/mol

* * *

# O=C(CS)C1=P(F)=C1
→ OC1(C2=CP2F)CS1: barrier 37.2 ± 0.6 kcal/mol
→ O=C1CSC/C1=P/F: barrier 52.7 ± 2.1 kcal/mol
→ O/C(=C/S)C1=P(F)=C1: barrier 63.7 ± 0.6 kcal/mol
→ O=C1CS[C@@H]2[C@H]1P2F: barrier 69.8 ± 0.6 kcal/mol
→ C=S.O=CC1=P(F)=C1: barrier 77.3 ± 2.1 kcal/mol

* * *

# Cl[C@@H]1N[C@@H]2CC1=CO2
→ Cl.O=CC1=CN=CC1: barrier 1.3 ± 0.6 kcal/mol
→ C1=NC2CC1=CO2.Cl: barrier 33.0 ± 0.6 kcal/mol

* * *

# C=C(C)[SiH](CS)C(F)=C=CN
→ C=C(C)[SiH](C#CC=N)CS.F: barrier 34.7 ± 0.8 kcal/mol
→ C=C(C)[SiH](CS)/C(F)=C/C=N: barrier 50.7 ± 0.8 kcal/mol
→ C=C(C)[Si](=C=C=CN)CS.F: barrier 64.9 ± 0.8 kcal/mol